Calculated reactions, lowest barriers found (gas phase, no zero-point energy; reactants and products apart; closed-shell steps only; machine-learned potential)

{
  "reactant": "C=C1CC(N)CCC1=O",
  "reactions_kcal_mol": [
    {
      "product": "C=C(C)C(=O)CCC=N",
      "reaction_energy": 13,
      "barrier": 53,
      "error": 1
    },
    {
      "product": "OC1=C2CNC(CC1)C2",
      "reaction_energy": 31,
      "barrier": 56,
      "error": 1
    },
    {
      "product": "C=C1C[C@@H]2CC[C@@]1(O)N2",
      "reaction_energy": 6,
      "barrier": 61,
      "error": 1
    },
    {
      "product": "C[C@@]12C[C@H](N)C[C@@H]1C2=O",
      "reaction_energy": 25,
      "barrier": 84,
      "error": 2
    },
    {
      "product": "C=CC(N)CC(=C)C=O",
      "reaction_energy": 25,
      "barrier": 87,
      "error": 1
    },
    {
      "product": "O=C1CC[C@@H]2C[C@@H]1CN2",
      "reaction_energy": 77,
      "barrier": 97,
      "error": 1
    },
    {
      "product": "C=C(CC=N)C(=O)CC",
      "reaction_energy": 14,
      "barrier": 105,
      "error": 1
    }
  ]
}

---

{
  "reactant": "C=NCC1CN1.CC1C=NPO1",
  "reactions_kcal_mol": [
    {
      "product": "C[C@@H]1OPN[C@@H]1C/N=C/[C@H]1CN1",
      "reaction_energy": -25,
      "barrier": 35,
      "error": 1,
      "type": "addition"
    }
  ]
}

---

{
  "reactant": "C[C@@H](Cl)[C@@H]1CCCSN1",
  "reactions_kcal_mol": [
    {
      "product": "C=CC[C@H]([NH2+][S-])[C@@H](C)Cl",
      "reaction_energy": 33,
      "barrier": 62,
      "error": 1
    },
    {
      "product": "C/C=C1/CCCSN1.Cl",
      "reaction_energy": 20,
      "barrier": 64,
      "error": 1,
      "type": "loss of hydrogen chloride"
    },
    {
      "product": "C=CC1CCCSN1.Cl",
      "reaction_energy": 22,
      "barrier": 64,
      "error": 1,
      "type": "loss of hydrogen chloride"
    },
    {
      "product": "C/C(Cl)=C/CCCSN",
      "reaction_energy": 15,
      "barrier": 75,
      "error": 1
    },
    {
      "product": "CCCS/N=C/C(C)Cl",
      "reaction_energy": 13,
      "barrier": 104,
      "error": 1
    }
  ]
}

---

{
  "reactant": "NC1CCCN1N",
  "reactions_kcal_mol": [
    {
      "product": "N=CCCCNN",
      "reaction_energy": 15,
      "barrier": 58,
      "error": 1
    },
    {
      "product": "CCCN(N)C=N",
      "reaction_energy": 4,
      "barrier": 102,
      "error": 1
    }
  ]
}

---

{
  "reactant": "NO[C@@]1([SiH3])C[C@@H](P)O1",
  "reactions_kcal_mol": [
    {
      "product": "C=C([SiH3])ON.O=CP",
      "reaction_energy": 12,
      "barrier": 40,
      "error": 1,
      "type": "retro-[2+2] cycloaddition"
    },
    {
      "product": "NOC(O)([SiH3])CC=P",
      "reaction_energy": -9,
      "barrier": 48,
      "error": 1
    },
    {
      "product": "C=CP.NOC(=O)[SiH3]",
      "reaction_energy": -6,
      "barrier": 54,
      "error": 1,
      "type": "retro-[2+2] cycloaddition"
    },
    {
      "product": "NOC1([SiH3])CC=[PH2]O1",
      "reaction_energy": 7,
      "barrier": 56,
      "error": 1,
      "type": "[1,2] shift of a group"
    },
    {
      "product": "NO[SiH2][C@H]1C[C@@H](P)O1",
      "reaction_energy": -24,
      "barrier": 57,
      "error": 1
    },
    {
      "product": "CC([SiH3])(ON)OC=P",
      "reaction_energy": -3,
      "barrier": 76,
      "error": 1
    }
  ]
}

---

{
  "reactant": "C=CN(C)C(C)(C)Cl",
  "reactions_kcal_mol": [
    {
      "product": "C=CN(C)C(=C)C.Cl",
      "reaction_energy": 17,
      "barrier": 25,
      "error": 1,
      "type": "loss of hydrogen chloride"
    },
    {
      "product": "C/C=N\\C.C=C(C)Cl",
      "reaction_energy": 21,
      "barrier": 66,
      "error": 1
    },
    {
      "product": "C#C.CNC(C)(C)Cl",
      "reaction_energy": 35,
      "barrier": 114,
      "error": 1,
      "type": "loss of acetylene"
    }
  ]
}

---

{
  "reactant": "CC/N=C1/C(C)=C(O)C1(O)F",
  "reactions_kcal_mol": [
    {
      "product": "CC/N=C1\\C(=O)C(O)=C1C.F",
      "reaction_energy": 2,
      "barrier": 38,
      "error": 1,
      "type": "loss of hydrogen fluoride"
    },
    {
      "product": "CCN=C=C(C)/C(O)=C(\\O)F",
      "reaction_energy": 15,
      "barrier": 41,
      "error": 1,
      "type": "ring opening"
    },
    {
      "product": "CC/N=C(C(=O)F)/C(C)=C/O",
      "reaction_energy": -18,
      "barrier": 66,
      "error": 1
    },
    {
      "product": "CC/N=C1/[C@@H](C)[C@]2(O)O[C@]12F",
      "reaction_energy": 26,
      "barrier": 73,
      "error": 1
    },
    {
      "product": "CC/N=C(/C(C)=C=O)C(O)F",
      "reaction_energy": -6,
      "barrier": 80,
      "error": 1
    },
    {
      "product": "C=C1C(O)=C(F)/C1=N\\CC.O",
      "reaction_energy": 27,
      "barrier": 92,
      "error": 1,
      "type": "loss of water"
    },
    {
      "product": "CC1=C(N2CC2)[C@@](O)(F)[C@H]1O",
      "reaction_energy": 20,
      "barrier": 99,
      "error": 1
    }
  ]
}

---

{
  "reactant": "C=C[C@@H]1CO[C@H](C)P1OC",
  "reactions_kcal_mol": [
    {
      "product": "C=CC(CO)P(C=C)OC",
      "reaction_energy": 12,
      "barrier": 70,
      "error": 1
    },
    {
      "product": "C=C[C@@H]1CO[C@H](C)P1.C=O",
      "reaction_energy": 29,
      "barrier": 81,
      "error": 1,
      "type": "loss of formaldehyde"
    },
    {
      "product": "COP1[C@H]2C[C@H](C)[C@@H]1CO2",
      "reaction_energy": -8,
      "barrier": 96,
      "error": 1
    },
    {
      "product": "C[C@H]1OC[C@H]2CCCOP21",
      "reaction_energy": -20,
      "barrier": 100,
      "error": 1
    }
  ]
}